Isomers, calculated energies in kcal/mol (electronic energies, gas phase; best shapes found; machine-learned potential, ±0.6 kcal/mol)

CCC1(S)C=C(C)OC1  0.0
C/C=C1/SC1(CC)CO  16.3
CCC(=C=C(C)S)CO  25.6
CC#CC(S)(CC)CO  26.1
CCC12COC(C)[C-]1[SH+]2  55.4

CC(C)(ON)SN=O  0.0
CC1(C)ONSNO1  1.0
CC(C)(ON)ON=S  3.5